Lowest calculated barriers found (electronic energies, gas phase; reactants and products apart; closed-shell steps only; from a machine-learned potential)

C=C(N)C/C(OC)=C1\CC1C

| product | barrier (kcal/mol) | reaction energy (kcal/mol) |
|---|---|---|
| C=C(N)C=C=C1CC1C.CO | 79.0 ± 0.8 | 28.9 ± 0.8 |
| C=C(N)[C@H]1[C@H](OC)[C@@]12C[C@H]2C | 79.9 ± 2.2 | 8.9 ± 0.8 |


C=C(C)[C@H](C)[C@@](C)(O)CC

| product | barrier (kcal/mol) | reaction energy (kcal/mol) |
|---|---|---|
| C/C=C(/C)O.CC=C(C)C | 58.4 ± 0.4 | 16.1 ± 0.4 |
| C=C(C)CC.CCC(C)=O | 85.8 ± 0.4 | 6.6 ± 0.4 |
| C=C(C)C(C)C(C)=O.CC | 87.7 ± 0.4 | 6.2 ± 0.4 |
| C.C=C(C)C(C)C(=O)CC | 89.8 ± 0.4 | 3.6 ± 0.4 |
| C[C@H]1C(C)(C)CC[C@]1(C)O | 91.5 ± 0.5 | -17.4 ± 0.4 |
| C[C@H]1[C@H](C)CCC[C@]1(C)O | 109.0 ± 0.6 | -21.9 ± 0.4 |


CCO[C@]1(N)CN(C)[C@@H]1F

| product | barrier (kcal/mol) | reaction energy (kcal/mol) |
|---|---|---|
| C/N=C\F.C=C(N)OCC | 63.3 ± 2.1 | 5.4 ± 0.7 |
| C/N=C/F.C=C(N)OCC | 67.4 ± 2.1 | 6.2 ± 0.7 |
| CCO/C(N)=C(\F)N(C)C | 95.5 ± 0.7 | 2.2 ± 0.7 |


COCC1(C)NOCC1=C=O

| product | barrier (kcal/mol) | reaction energy (kcal/mol) |
|---|---|---|
| CO[C@@H]1[C@@]2(C)NOC[C@@]12C=O | 56.1 ± 0.8 | 2.8 ± 0.8 |


CC1=C(Cl)SC1.NC1=CCN1

| product | barrier (kcal/mol) | reaction energy (kcal/mol) |
|---|---|---|
| C[C@]1([C@H]2CN=C2N)CS[C@@H]1Cl | 25.4 ± 0.8 | -40.4 ± 0.8 |
| C[C@H]1CS[C@]1(Cl)[C@@H]1CNC1=N | 25.4 ± 0.8 | -43.0 ± 0.8 |
| C=C1CS[C@]1(Cl)[C@]1(N)CCN1 | 28.6 ± 0.8 | -26.8 ± 0.8 |


C=C1OC1CC.SC1N=CCS1

| product | barrier (kcal/mol) | reaction energy (kcal/mol) |
|---|---|---|
| CC[C@H]1O[C@@H]1C[C@H]1CSC(S)=N1 | 40.1 ± 0.8 | -40.2 ± 0.8 |
| CCC1=C(C[C@H]2CS[C@@H](S)N2)O1 | 49.3 ± 0.9 | 17.4 ± 0.9 |


C=C=C1NC[C@](C)(OC)[C@@H]1S

| product | barrier (kcal/mol) | reaction energy (kcal/mol) |
|---|---|---|
| CC#CNCC(C)(C=S)OC | 40.3 ± 0.8 | 18.8 ± 0.8 |
| C=CC1=NC[C@](C)(OC)[C@@H]1S | 54.4 ± 0.8 | -22.3 ± 0.8 |
| C#CC1=CC(C)(OC)CN1.S | 62.0 ± 2.1 | 16.7 ± 0.8 |
| C=C/C(=C/S)NCC(=C)OC | 65.4 ± 0.9 | -3.1 ± 0.8 |
| C=C1[C@@H]2[C@@H](S)[C@@](C)(OC)CN12 | 72.9 ± 0.8 | 9.3 ± 0.8 |
| C=C=C(C=S)NCC(C)OC | 75.5 ± 0.8 | 9.1 ± 0.8 |


C[C@H]1[C@H](C)N1C

| product | barrier (kcal/mol) | reaction energy (kcal/mol) |
|---|---|---|
| C=NC(C)CC | 65.3 ± 2.0 | -15.3 ± 0.4 |
| C=CC(C)NC | 67.7 ± 0.5 | -7.5 ± 0.4 |